Loss of carbon dioxide: 6 computed examples (electronic energies, gas phase; reactants and products apart; closed-shell steps only)

barrier, reaction energy in kJ/mol
- CC1=CCN1OC=O → CC1=NCC1.O=C=O: 147 ± 3, -248 ± 2
- C#CC1(C(=O)O)CC1 → C=C=C1CC1.O=C=O: 204 ± 1, 24 ± 1
- COC(=O)O/N=C(/C)CF → C/C(CF)=[N+](\C)[O-].O=C=O: 278 ± 3, -15 ± 3
- C=C/C=C/OC.COC(=O)OCC(=O)O → C=C/C=C/OC.COC(=O)OC.O=C=O: 292 ± 3, -27 ± 3
- C=CC(OC=N)C(=O)O → C=CCOC=N.O=C=O: 317 ± 3, -26 ± 3
- C=CC(CC(=O)O)OC=N → C=CC(C)OC=N.O=C=O: 346 ± 3, -23 ± 3